Isomers, calculated energies in kcal/mol (electronic energies, gas phase; best shapes found; ±0.4 kcal/mol)

C[C@H](O)[C@]1(N)CSC=NO1  0.0
C[C@@H]1O[C@@H]2NO[C@@]1(N)CS2  7.6
CC(O)C(=N)CS/C=N\O  11.8
C[C@H](O)[C@]1(N)CS[C]NO1  26.0
CC(O)C(=N)CSCN=O  28.6

CC(=O)Cc1ccccc1  0.0
C/C(O)=C/c1ccccc1  6.8
C/C(O)=C\c1ccccc1  9.0
C=C(O)Cc1ccccc1  11.2
O=C1CC2=CCC=CC2C1  19.6
CC(=O)C=C1C=CCC=C1  24.7
CC(=O)/C=C1/C=CC=CC1  26.3
CC(=O)/C=C1\C=CC=CC1  28.9
CC1=C[C@H]2C=CC=C[C@H]2O1  34.5
C[C@H]1C=C2C=CC=C[C@H]2O1  36.2
C[C@H]1C=C2C=CC=C[C@@H]2O1  37.1
C=C1CC2(C=CC=CC2)O1  52.1